[3,3] sigmatropic shift, calculated barrier and reaction energy (gas phase, no zero-point energy; ±0.7 kcal/mol)

(barrier, reaction energy; kcal/mol)
- C#CC(=O)N(C)/C(C)=C/N → C/N=C(\C)C(N)C=C=C=O: 37, 10
- C(#Cc1ccco1)COc1ccccc1 → C=C=C(c1ccco1)C1C=CC=CC1=O: 41, 7
- C=C[C@@H](OC)[C@@](C)(F)N=C → CO/C=C\CC/N=C(/C)F: 42, -8
- CC(=O)NCC#CS(C)(=O)=O → C=C=C(OC(C)=N)S(C)(=O)=O: 45, 14
- N#CCCC#COC(F)(F)F → C=C=NC(=C=C)OC(F)(F)F: 46, 20
- N#CC1=CCC1=C=S → C1=C=NSC#CCC=1: 51, 44